Computed barriers and reaction energies (gas phase, no zero-point energy; products apart; ±0.6 kcal/mol)

reactant: C[C:3](N=[O:4])(SN)[O:2][CH3:1]
product: C/[C:3](=N\[OH:4])SN.[CH2:1]=[O:2]
bonds: broken C1–H5, O2–C3; formed O4–H5
barrier: 50.7 kcal/mol
reaction energy: -5.5 kcal/mol

reactant: C[C:3](SN)([O:2][CH3:1])[N:4]=O
product: C[C:3](SN)=[O:2].O=[N:4][CH3:1]
bonds: broken C1–O2, C3–N4; formed C1–N4
barrier: 55.5 kcal/mol
reaction energy: -5.4 kcal/mol

reactant: C[O:1][C:2](N=O)(SN)[CH3:3]
product: C[OH:1].NS[C:2](N=O)=[CH2:3]
bonds: broken O1–C2, C3–H4; formed O1–H4
barrier: 74.9 kcal/mol
reaction energy: +24.0 kcal/mol